Isomers, calculated energies in kcal/mol (electronic energies, gas phase; best shapes found; machine-learned potential, ±0.5 kcal/mol)

| isomer | energy |
|---|---|
| C[SiH2]OC(=S)CN | 0 |
| NCC1OC[SiH2]S1 | 23 |
| OC(=S)CNC[SiH3] | 42 |
| NCC(=S)OC[SiH3] | 48 |
| N/C=C(/S)OC[SiH3] | 58 |